Loss of acetaldehyde: 6 computed examples (gas phase, no zero-point energy; products apart; closed-shell steps only; ±0.6 kcal/mol)

barrier, reaction energy in kcal/mol
C=CON(C)C(N)S>>C/N=C(/N)S.CC=O  31  -40
C[C@H]1O[C@@H](N)C(=O)N1N>>CC=O.N=C/C(O)=N/N  62  32
CC[C@H](O)[C@@](C)(CC)[C@H](C)O>>CC=O.CC[C@H](C)[C@@H](O)CC  91  15
C/C(OC(C)O)=C(\N)O>>C/C(O)=C(\N)O.CC=O  50  14
C=CON(C)C(N)S>>C=NC(N)S.CC=O  30  -26
C=COC(C)(N)OCF>>CC(=N)OCF.CC=O  33  0